Loss of methane: 10 computed examples (gas phase, no zero-point energy; products apart; closed-shell steps only; ±0.6 kcal/mol)

(reaction energy; kcal/mol)
C[C@@H](O)C(C)(C)[C@H](S)Br → C.CC(C)(C=O)C(S)Br: 11
B[C@@]12C[C@](C)(CO)C[C@@H]1N2 → B[C@@]12C=C(CO)C[C@@H]1N2.C: 23
C/N=C/C(C)(C)NC → C.CN=C=C(C)NC: 30
CCP(Br)C(C)(N)CS → C.CCP(Br)C(=N)CS: 16
CCC(C)/C(C)=C(\C)P → C.C=C(P)/C(C)=C/CC: 18
CC(C)(O)C(O)O → C.CC(=O)C(O)O: 13
COC[C@@H](CS)[C@@H](C)O → C.COCC(C=O)CS: 13
CC(=N)C(C)(O)C[S+]1[BH2-]C1 → C.CC(O)(C#N)C[S+]1[BH2-]C1: 9
CC/C(=C(\O)OC)C(O)O → C.C=C(C(=O)OC)C(O)O: -7
CC1=C(N)C(C)CC1 → C.CC1=CCC=C1N: 17